Loss of hydrogen sulfide, calculated barrier and reaction energy (gas phase, no zero-point energy; products apart; closed-shell steps only; ±0.6 kcal/mol)

barrier, reaction energy in kcal/mol
C=C1NC[C@@H](O)O[C@@H]1CS → C=C1NCC(O)OC1=C.S: 77.6, 16.5
C[C@H](S)[C@@H](C)[SiH2]C=O → C/C=C(/C)[SiH2]C=O.S: 68.5, 19.4
CCC(COC)(NCS)ON → C=NC(CC)(COC)ON.S: 42.6, 16.5
C[C@@]1(S)CCN=C[C@H]1F → CC1=CCN=CC1F.S: 69.5, 18.2
C=C(O)C(N)(S)Br → C=C(O)C(=N)Br.S: 41.4, 14.8
O/C=C/C1=NCCN1S → O/C=C/C1=NCC=N1.S: 53.1, 0.8